Calculated barriers (gas phase, electronic energies; relative to separate molecules; ±0.02 eV)

C(=C\[OH:3])/[CH2:1][Cl:2].N[NH2:4]>>C(C=[O:3])=[CH2:1].N[NH3+:4].[Cl-:2]
broken C1–Cl2, O3–H5; formed H5–N4
Ea = 0.35 eV


O[B:2](O)/[CH:1]=C/CCl.[BrH:3]>>ClCC=[CH2:1].O[B:2](O)[Br:3]
broken C1–B2, Br3–H4; formed C1–H4, B2–Br3
Ea = 1.40 eV

OB(O)/[CH:1]=[CH:2]/CCl.[BrH:3]>>OB(O)[CH2:1][CH:2](CCl)[Br:3]
broken Br3–H4; formed C1–H4, C2–Br3
Ea = 1.41 eV

OB(O)/[CH:1]=[CH:2]/CCl.[BrH:3]>>OB(O)[CH:1]([CH2:2]CCl)[Br:3]
broken Br3–H4; formed C1–Br3, C2–H4
Ea = 1.45 eV